[1,4] hydrogen shift, calculated (gas phase, no zero-point energy; closed-shell steps only; from a machine-learned potential)

(barrier, reaction energy; kcal/mol)
C/C=C(N=O)\C(N)=C\N → C/C=C(/N[O-])C(=N)C=[NH2+]: 52.2 ± 2.1, 17.8 ± 2.1
C=CN(C)PF → C/C=[N+](\C)[P-]F: 69.0 ± 2.0, 21.5 ± 0.4
CCCC(=N)[O-] → C[CH-]CC(N)=O: 38.1 ± 0.4, 37.5 ± 0.4
C=C1NNC1(O)S → CC1=[NH+]NC1(O)[S-]: 36.6 ± 0.5, 8.6 ± 0.5
FC#CSC1CNC1 → F/C=[C-]/[S+]=C1CNC1: 55.9 ± 0.6, 18.3 ± 0.6
CC=C=C(Cl)NS → C/C=C/C(Cl)=[NH+]\[S-]: 17.2 ± 0.5, -20.8 ± 0.5
CC=C=C=NCF → C/C=C\[C]/N=C\F: 53.8 ± 0.5, 11.1 ± 0.5
NSC1=CCCCC1 → N=[S+][C-]1CCCCC1: 76.6 ± 0.6, 16.7 ± 0.6
CCN(C)P1C(=S)CC1C → CC[NH+](C)P1C([S-])=CC1C: 35.4 ± 0.7, 14.2 ± 0.7
CC(=O)CCC(=O)/C=C(\C)[O-] → CC(=O)CC(=O)C/C=C(/C)[O-]: 35.9 ± 0.5, 13.8 ± 0.4
C/C(=[BH-]\C#[O+])C(=O)O → CC(B=C=O)=C(O)O: 47.5 ± 0.6, 44.1 ± 2.1
CC(=O)CCC(=O)/C=C(\C)[O-] → CC(=O)CC(=O)C/C=C(\C)[O-]: 39.0 ± 0.4, 20.8 ± 0.4